CC(C)(C)CN=C=S with 6 partners: lowest computed barriers found (gas phase, electronic energies; relative to separate molecules; closed-shell steps only; from a machine-learned potential)

| partner | products | barrier (kcal/mol) | reaction energy (kcal/mol) |
|---|---|---|---|
| nitrone | CN1CS/C(=N/CC(C)(C)C)O1 | 11.7 ± 0.8 | -16.6 ± 0.9 |
| methanethiol | CS/C(S)=N\CC(C)(C)C | 31.3 ± 0.7 | -3.6 ± 0.7 |
| methylamine | CN/C(S)=N\CC(C)(C)C | 36.9 ± 0.7 | -2.5 ± 0.7 |
| hydrogen fluoride | CC(C)(C)CNC(F)=S | 37.1 ± 0.6 | -7.0 ± 0.6 |
| pyrrole | CC(C)(C)CNC(=S)n1cccc1 | 43.9 ± 0.9 | -14.0 ± 0.9 |
| boron trifluoride | CC(C)(C)CC1=N[S+]1[B-](F)(F)F | 69.7 ± 2.2 | 28.6 ± 0.8 |